Easiest calculated reactions found for O=C/C=C/O, by partner (gas phase, no zero-point energy; reactants and products apart; machine-learned potential, ±0.5 kcal/mol)

| partner | products | barrier (kcal/mol) | reaction energy (kcal/mol) |
|---|---|---|---|
| formonitrile oxide | O=C[C@H]1C=NO[C@@H]1O | 12.9 | -41.7 |
| imidazole | [O-]/C=C\C(O)n1cc[nH+]c1 | 16.6 | 13.3 |
| hydroxyborane | O=CC(BO)CO | 17.7 | -24.3 |
| hydrogen fluoride | F.O=CCC=O | 25.3 | 0.0 |
| hydrogen cyanide | OC1C=COC=N1 | 26.4 | -13.9 |
| aniline | N=C1C=CC=C[C@H]1[C@@H](O)/C=C/O | 38.5 | 16.1 |